Computed reactions, easiest found (gas phase, electronic energies; reactants and products apart; closed-shell steps only)

reaction, barrier, reaction energy (kcal/mol)
N#CCc1ccc(C#N)s1>>N#Cc1ccc(C2C=N2)s1,76.5 ± 2.1,+40.2 ± 0.7
N#CCc1ccc(C#N)s1>>N#C/C=C1\C=CC(C#N)S1,94.9 ± 0.7,+15.3 ± 0.7
N#CCc1ccc(C#N)s1>>N#C/C=C1/C=CC(C#N)S1,96.9 ± 0.7,+15.5 ± 0.7
N#CCc1ccc(C#N)s1>>C=C1C=CC(C#N)(C#N)S1,99.7 ± 0.7,+27.9 ± 0.7
N#CCc1ccc(C#N)s1>>N#CCC=C=CC(=S)C#N,109.1 ± 0.7,+49.2 ± 0.7
N#CCc1ccc(C#N)s1>>N#CC=C=CC(=S)CC#N,109.5 ± 0.7,+46.8 ± 0.7
COC(=O)c1ccc(N)s1>>COC(=O)/C(S)=C/C=C=N,72.1 ± 0.7,+38.4 ± 0.7
COC(=O)c1ccc(N)s1>>COC(=O)C1=CCC(=N)S1,76.9 ± 0.7,+11.8 ± 0.7
COC(=O)c1ccc(N)s1>>COC(=O)C(=S)C=C=CN,101.7 ± 0.7,+51.8 ± 0.7
COC(=O)c1ccc(N)s1>>COC(=O)C1C=CC(=N)S1,103.8 ± 0.7,+11.7 ± 0.7
C[C@]1(O)[C@H]2C=C2[C@H](N)[C@]1(N)F>>C[C@@]1(O)C(=N)[C@@H](N)C2=C[C@@H]21.F,39.2 ± 0.8,+17.0 ± 0.8
C[C@]1(O)[C@H]2C=C2[C@H](N)[C@]1(N)F>>C[C@@](O)(C(=N)F)[C@H]1C/C1=C/N,48.4 ± 0.8,-23.5 ± 0.8
C[C@]1(O)[C@H]2C=C2[C@H](N)[C@]1(N)F>>CC(=O)[C@@](N)(F)[C@@H](N)C1=CC1,48.8 ± 0.8,-8.2 ± 0.8
CS[C@]12CC[C@H](CNC1=S)C2>>CS[C@]12CC[C@H](CN=C1S)C2,35.4 ± 0.8,+8.0 ± 0.8
CS[C@]12CC[C@H](CNC1=S)C2>>CCC1(SC)CC=CNC1=S,114.9 ± 1.0,+11.5 ± 0.8
CS[C@]12CC[C@H](CNC1=S)C2>>C=NC(=S)C1(SC)CCCC1,120.3 ± 0.8,+25.2 ± 0.8
C1=CO[C@@H]2C[C@H](C=1)C2>>O=CC1=C[C@@H]2C[C@H]1C2,55.9 ± 0.5,-37.3 ± 0.3
C=C1SNC[C@H]2[C@H]1N2C>>C=C1[CH-][N+](C)=CCNS1,26.5 ± 0.6,-14.6 ± 0.7
C/C=C\CN(C)[SiH3]>>C=CC=C.CN[SiH3],53.6 ± 0.5,+15.3 ± 0.5
BSC(N)S.C=C1NC1N>>N[C@H](S)SBC[C@@H]1N[C@H]1N,9.3 ± 0.7,-38.6 ± 0.7
BSC(N)S.C=C1NC1N>>BSC(N)S.C=C(N)C=N,11.0 ± 0.7,-28.4 ± 0.7
CC1=NC(=O)O[C@](C)(N)[C@@H]1C>>CC(=N)C(C)/C(C)=N\C(=O)O,39.1 ± 0.8,+5.8 ± 0.8
CC1=NC(=O)O[C@](C)(N)[C@@H]1C>>C/C=C(\C)N=C=O.CC(N)=O,41.8 ± 0.8,+9.9 ± 0.8
CC1=NC(=O)O[C@](C)(N)[C@@H]1C>>CC(=O)C(C)/C(C)=N\C(N)=O,42.9 ± 0.8,-2.3 ± 0.8
Cc1cccs1>>CC1=CC[C]S1,68.0 ± 0.4,+57.6 ± 0.4
Cc1cccs1>>C=C/C=C\C=S,83.4 ± 2.0,+34.1 ± 0.4
Cc1cccs1>>CC1=[SH]#CC=C1,89.1 ± 0.4,+82.3 ± 0.4
Cc1cccs1>>C=C1C=CCS1,96.8 ± 0.4,+16.5 ± 0.4
Cc1cccs1>>C=C=C/C=C\S,97.5 ± 0.4,+50.5 ± 0.4
Cc1cccs1>>CC=C=CC=S,104.0 ± 0.5,+46.3 ± 0.4
Cc1cccs1>>C=C=CC(C)=S,106.9 ± 0.4,+43.8 ± 0.4
C=C[C@H]1O[C@@H]2NC[C@]12CC>>C=C/C=C(\CC)CNC=O,38.4 ± 0.7,-40.1 ± 0.7
C=C[C@H]1O[C@@H]2NC[C@]12CC>>C=CC=O.CCC1=CNC1,40.7 ± 0.7,+13.7 ± 0.7
CC(=O)Nc1ccc(Br)s1>>C/C(O)=N\c1ccc(Br)s1,43.6 ± 0.7,+10.1 ± 0.7
CC(=O)Nc1ccc(Br)s1>>C=C(O)Nc1ccc(Br)s1,69.1 ± 0.7,+25.5 ± 0.7
CC(=O)Nc1ccc(Br)s1>>C=C=O.Nc1ccc(Br)s1,79.2 ± 0.7,+40.4 ± 0.7
CC(=O)Nc1ccc(Br)s1>>CC1=[NH+]/C(=C\C=C(/[S-])Br)O1,82.9 ± 0.7,+69.0 ± 0.7
CC(=O)Nc1ccc(Br)s1>>C.O=C=Nc1ccc(Br)s1,84.8 ± 0.7,+17.2 ± 0.7
CC(=O)Nc1ccc(Br)s1>>C/C([O-])=N/c1ccc(Br)[sH+]1,85.0 ± 0.7,+63.3 ± 0.7